Calculated reactions, lowest barriers found (electronic energies, gas phase; reactants and products apart; closed-shell steps only; from a machine-learned potential)

product, reaction energy, barrier (kcal/mol)

CC1(F)SSC1=O
CC(F)=S=S.[C-]#[O+]	20.9 ± 0.5	38.5 ± 0.5
CC(F)=S.O=C=S	-7.6 ± 0.5	50.4 ± 2.1
CC[C@]1(O)[C@@H](C)C[C@H]1C
CCCC(C)C(=O)CC	-15.2 ± 0.4	73.9 ± 0.4
CC.C[C@H]1C[C@@H](C)C1=O	9.5 ± 0.4	86.7 ± 0.4
CB(C)CCF
C=C.CB(C)F	-20.4 ± 0.4	18.9 ± 0.4
C=CB(C)C.F	11.7 ± 0.4	54.1 ± 0.4
CCCOP(C)(=O)OC
C=CC.COP(C)(=O)O	13.4 ± 0.6	48.6 ± 0.6
C=P(O)(OC)OCCC	42.6 ± 0.6	64.9 ± 0.6
CCCOP1(C)(O)CO1	50.8 ± 0.6	67.1 ± 0.6
COP1(C)(O)CCCO1	33.8 ± 0.6	68.0 ± 0.6
CCC1OP1(C)(O)OC	46.2 ± 0.6	69.2 ± 0.6
C=O.CCCO[PH](C)=O	46.9 ± 0.6	98.6 ± 0.6
C#CC1(C)CN1.O=c1oocc1[SiH3]
C[C@]1(/C=C/[C@@H]2OOC(=O)C2=[SiH2])CN1	-10.5 ± 0.9	39.1 ± 0.9
C=NOC1(C)BSCC1
CC1=CCSB1.CN=O	20.6 ± 0.6	51.2 ± 0.6
C=C1BSCC1.CN=O	27.1 ± 0.6	53.3 ± 0.6
C=CC(C)(BS)ON=C	18.7 ± 0.6	79.6 ± 0.6
C=C(C)CB(C)C
CCC1(C)CB1C	23.2 ± 0.5	60.2 ± 0.5
C=C=C.CB(C)C	36.2 ± 0.5	60.5 ± 0.5
CB1CCC(C)C1	-12.3 ± 0.5	72.7 ± 2.1
FC1(F)CCOCO1
O=C(F)CCOCF	1.2 ± 0.6	60.1 ± 0.6
F.FC1=CCOCO1	27.6 ± 0.6	66.0 ± 0.6
C=CC(F)(F)OCO	13.5 ± 0.6	80.9 ± 0.6
C=C(F)F.C=O.C=O	65.2 ± 0.6	89.5 ± 0.6
CCC(F)(F)OC=O	-9.7 ± 0.6	90.2 ± 2.1
COC(F)(F)CC=O	7.1 ± 0.6	95.5 ± 2.1
OCOCC=C(F)F	29.6 ± 0.6	96.4 ± 0.6
CC1OCOC1(F)F	2.0 ± 0.6	100.7 ± 0.6
C=C(C)CC1(C)C=C1C
C=C1C[C@H]2[C@H](C)[C@@]2(C)C1	-38.9 ± 0.4	33.2 ± 0.4
C.C=C(C)CC1=CC1=C	24.9 ± 0.4	89.7 ± 0.4
C=C(C)C.C=C1C=C1C	26.3 ± 0.4	91.7 ± 0.5
C#CC(O)CC(=C)C
C=C(C)CC=C=CO	-1.7 ± 0.3	33.5 ± 0.3
C#CC1CC(C)(C)O1	4.0 ± 0.3	64.5 ± 0.3
C#C/C=C/C(=C)C.O	4.5 ± 0.3	69.1 ± 0.3
CC1=CC(O)=CCC1	-42.2 ± 0.3	75.8 ± 0.4
C=C(C)CC1OC1=C	1.9 ± 0.3	77.8 ± 0.3
COP(C)(=O)OCC=O
COP1(C)(O)OC=CO1	15.5 ± 0.6	40.2 ± 0.6
C=P1(OC)OCC(O)O1	38.7 ± 0.6	51.4 ± 0.6
COP1(C)(O)OCC1=O	37.3 ± 0.6	60.8 ± 0.6
CO[PH]1(C)OCC(=O)O1	19.2 ± 0.6	65.4 ± 0.6
C=P(O)(OC)OCC=O	41.7 ± 0.6	68.6 ± 0.7
COP(C)(=O)O/C=C/O	11.4 ± 0.6	71.7 ± 0.6
COP1(=O)CC(O)CO1	-4.3 ± 0.6	82.2 ± 0.7
CCCN(C)C=C=NCP
CCCN(C)/C=C/N1CP1	-8.6 ± 0.7	31.0 ± 2.1